Computed reactions and their energies (electronic energies, gas phase; relative to separate molecules; products apart, ions in contact; closed-shell steps only)

Reactant: C[C@@H]1CC=C(O)[C@@H](C)[C@]1(C)S
Product: C[C@@H]1C[C@@H]2S[C@@]1(C)[C@H](C)[C@@H]2O
Reaction energy: -0.27 ± 0.03 eV

Reactant: C[C@@H]1CC=C(O)[C@@H](C)[C@]1(C)S
Product: CCC/C=C(/O)C(C)C(C)=S
Reaction energy: 0.80 ± 0.03 eV

Reactant: C[C@@H]1CC=C(O)[C@@H](C)[C@]1(C)S
Product: C.C[C@@H]1C=CC(O)=C[C@]1(C)S
Reaction energy: 0.88 ± 0.03 eV

Reactant: C[C@@H]1CC=C(O)[C@@H](C)[C@]1(C)S
Product: CC[C@](C)(S)[C@H](C)CC=C=O
Reaction energy: 0.87 ± 0.03 eV

Reactant: C[C@@H]1CC=C(O)[C@@H](C)[C@]1(C)S
Product: CC1=C=CC[C@@H](C)[C@@]1(C)S.O
Reaction energy: 2.53 ± 0.03 eV

Reactant: C[C@@H]1CC=C(O)[C@@H](C)[C@]1(C)S
Product: C.C[C@H]1C(=S)[C@H](C)CC=C1O
Reaction energy: 0.77 ± 0.03 eV


Reactant: CO[C@@]1(CF)O[C@H]1C
Product: COC(CF)C(C)=O
Reaction energy: -0.78 ± 0.02 eV

Reactant: CO[C@@]1(CF)O[C@H]1C
Product: CO/C(=C\F)C(C)O
Reaction energy: -0.21 ± 0.02 eV

Reactant: CO[C@@]1(CF)O[C@H]1C
Product: C=CC(O)(CF)OC
Reaction energy: -0.35 ± 0.02 eV

Reactant: CO[C@@]1(CF)O[C@H]1C
Product: CO/C(=C/F)C(C)O
Reaction energy: -0.17 ± 0.02 eV

Reactant: CO[C@@]1(CF)O[C@H]1C
Product: COC(C)C(=O)CF
Reaction energy: -0.67 ± 0.02 eV


Reactant: C/C(O)=C(/N)OP
Product: CC(O)(P)C(N)=O
Reaction energy: -0.88 ± 0.02 eV

Reactant: C/C(O)=C(/N)OP
Product: C/C(O)=C(\[O-])[NH2+]P
Reaction energy: 1.21 ± 0.02 eV

Reactant: C/C(O)=C(/N)OP
Product: CC(O)C(=[NH2+])O[PH-]
Reaction energy: 0.70 ± 0.02 eV

Reactant: C/C(O)=C(/N)OP
Product: CC(=O)C(=N)OP.[H][H]
Reaction energy: 0.60 ± 0.02 eV


Reactant: CC[C@]1(C)C[C@H](SC)C1
Product: C=C(C)CC.C=CSC
Reaction energy: 0.86 ± 0.03 eV

Reactant: CC[C@]1(C)C[C@H](SC)C1
Product: CSC(C)CC1(C)CC1
Reaction energy: 0.18 ± 0.03 eV


Reactant: C=C1ONC1C.CC1=CCB1O
Product: CC1=C(CC2(C)CCB2O)ON1
Reaction energy: -1.00 ± 0.04 eV


Reactant: CN/N=C(\C)CS
Product: C/[NH+]=N/C(C)C[S-]
Reaction energy: 1.98 ± 0.09 eV

Reactant: CN/N=C(\C)CS
Product: C=C(C)/N=N/C.S
Reaction energy: 0.85 ± 0.02 eV

Reactant: CN/N=C(\C)CS
Product: CNN/C(C)=C/S
Reaction energy: 0.41 ± 0.02 eV


Reactant: O=C(O)CCF.O=C(O)O
Product: O=C(O)OC(O)(O)CCF
Reaction energy: 0.12 ± 0.03 eV

Reactant: O=C(O)CCF.O=C(O)O
Product: O=C(CCF)OC(O)(O)O
Reaction energy: 0.31 ± 0.03 eV

Reactant: O=C(O)CCF.O=C(O)O
Product: O/C(=C/CF)OC(O)(O)O
Reaction energy: 1.34 ± 0.03 eV

Reactant: O=C(O)CCF.O=C(O)O
Product: O.O=C(O)OC(=O)CCF
Reaction energy: 0.54 ± 0.03 eV


Reactant: C=C(C)[C@@](C)(S)[C@@H](C)CCN
Product: C[C@@H](CCN)[C@]1(C)SC[C@@H]1C
Reaction energy: -0.17 ± 0.03 eV

Reactant: C=C(C)[C@@](C)(S)[C@@H](C)CCN
Product: C=C[C@H](C)[C@](C)(S)C(=C)C.N
Reaction energy: 0.63 ± 0.03 eV

Reactant: C=C(C)[C@@](C)(S)[C@@H](C)CCN
Product: C=C(C)C(C)=S.CCCCN
Reaction energy: 0.59 ± 0.03 eV

Reactant: C=C(C)[C@@](C)(S)[C@@H](C)CCN
Product: C=C(C)C(C)(S)C(=C)C.CN
Reaction energy: 0.97 ± 0.03 eV


Reactant: C=C[C@@H](C)[C@@](C)(C=O)CC
Product: C/C=C/C.C=C(C=O)CC
Reaction energy: 0.73 ± 0.02 eV

Reactant: C=C[C@@H](C)[C@@](C)(C=O)CC
Product: C=CC=C.CC/C(C)=C\O
Reaction energy: 1.21 ± 0.02 eV

Reactant: C=C[C@@H](C)[C@@](C)(C=O)CC
Product: C=C.C=CC(C)/C(C)=C\O
Reaction energy: 1.43 ± 0.02 eV

Reactant: C=C[C@@H](C)[C@@](C)(C=O)CC
Product: CC[C@@]1(C)C(C)=CC[C@H]1O
Reaction energy: -0.53 ± 0.02 eV

Reactant: C=C[C@@H](C)[C@@](C)(C=O)CC
Product: C=CC(C)/C(C)=C\C.C=O
Reaction energy: 1.28 ± 0.02 eV

Reactant: C=C[C@@H](C)[C@@](C)(C=O)CC
Product: C[C@@H]1CC[C@H](C)[C@]1(C)C=O
Reaction energy: -0.80 ± 0.02 eV


Reactant: CS[C@@]1(F)S[C@@]1(C)O
Product: CSC(F)(S)C(C)=O
Reaction energy: -0.20 ± 0.03 eV

Reactant: CS[C@@]1(F)S[C@@]1(C)O
Product: CSC(=S)C(C)(O)F
Reaction energy: -0.67 ± 0.02 eV

Reactant: CS[C@@]1(F)S[C@@]1(C)O
Product: C=C(O)C(F)(S)SC
Reaction energy: 0.26 ± 0.02 eV

Reactant: CS[C@@]1(F)S[C@@]1(C)O
Product: CSC(C)(F)C(O)=S
Reaction energy: -0.33 ± 0.02 eV

Reactant: CS[C@@]1(F)S[C@@]1(C)O
Product: CSC(O)(F)C(C)=S
Reaction energy: -0.19 ± 0.02 eV


Reactant: C=CSC(C)(C)C(=C)Cl
Product: CC(C)=C(Cl)CCC=S
Reaction energy: -0.20 ± 0.03 eV

Reactant: C=CSC(C)(C)C(=C)Cl
Product: C=C=S.CC(C)=C(C)Cl
Reaction energy: 0.83 ± 0.03 eV

Reactant: C=CSC(C)(C)C(=C)Cl
Product: C=C(C)C(=C)Cl.CC=S
Reaction energy: 0.78 ± 0.03 eV

Reactant: C=CSC(C)(C)C(=C)Cl
Product: C#CC(C)(C)SC=C.Cl
Reaction energy: 1.35 ± 0.03 eV

Reactant: C=CSC(C)(C)C(=C)Cl
Product: CC1(C)S[C@@H]2CC[C@@]21Cl
Reaction energy: -0.23 ± 0.03 eV


Reactant: N=C([O-])Cc1ccncc1
Product: NC(=O)CC1=C=C[N-]C=C1
Reaction energy: 0.99 ± 0.03 eV

Reactant: N=C([O-])Cc1ccncc1
Product: O=C1CC2=C[CH-]N=CC2N1
Reaction energy: 1.31 ± 0.03 eV

Reactant: N=C([O-])Cc1ccncc1
Product: C=C1C=C[N-]C=C1.N=C=O
Reaction energy: 0.85 ± 0.03 eV

Reactant: N=C([O-])Cc1ccncc1
Product: N/C([O-])=C/c1ccncc1
Reaction energy: -0.20 ± 0.03 eV

Reactant: N=C([O-])Cc1ccncc1
Product: N/C([O-])=C\c1ccncc1
Reaction energy: -0.13 ± 0.03 eV

Reactant: N=C([O-])Cc1ccncc1
Product: O=C1CC2=CC([N-]C=C2)N1
Reaction energy: 2.64 ± 0.03 eV

Reactant: N=C([O-])Cc1ccncc1
Product: NC(=O)Cc1c[c-]ncc1
Reaction energy: 1.75 ± 0.03 eV